Lowest calculated barriers found (gas phase, no zero-point energy; reactants and products apart; closed-shell steps only; machine-learned potential)

C#Cc1ccc(Cl)cc1.C=COC

| product | reaction energy (kcal/mol) | barrier (kcal/mol) | kind |
|---|---|---|---|
| C#CC1=C[C@H]2C[C@H](OC)[C@@H]1C=C2Cl | 1.7 ± 0.9 | 36.9 ± 0.9 | [4+2] cycloaddition |
| CO/C=C\C=C=C1C=CC(Cl)=CC1 | 4.7 ± 0.9 | 61.3 ± 0.9 | addition |
| C#C[C@@]1(/C=C\OC)C=C[C@@H](Cl)C=C1 | 19.6 ± 0.9 | 65.1 ± 0.9 | addition |

C#Cc1ccco1.C=COC

| product | reaction energy (kcal/mol) | barrier (kcal/mol) | kind |
|---|---|---|---|
| CO[C@H]1CC=C=C2OC=C[C@H]21 | 2.5 ± 0.4 | 29.2 ± 0.5 | [4+2] cycloaddition |
| CO[C@H]1C=C=C2OC=C[C@H]2C1 | 2.9 ± 0.5 | 37.4 ± 0.4 | [4+2] cycloaddition |
| CO[C@H]1C=C=C2OC=C[C@@H]2C1 | 1.5 ± 0.4 | 40.2 ± 0.4 | [4+2] cycloaddition |

C#CC1CC1.C=COC

| product | reaction energy (kcal/mol) | barrier (kcal/mol) | kind |
|---|---|---|---|
| COCCC=C=C1CC1 | -11.7 ± 0.4 | 36.6 ± 0.4 | addition |
| COC1C=C=CCCC1 | -33.2 ± 0.4 | 54.8 ± 0.4 |  |

C#CCl.CN

| product | reaction energy (kcal/mol) | barrier (kcal/mol) | kind |
|---|---|---|---|
| [CH-]=C(Cl)[NH2+]C | 15.2 ± 0.4 | 25.8 ± 0.3 | addition |
| C[NH2+]/C=[C-]/Cl | 18.0 ± 0.3 | 29.8 ± 0.3 | addition |
| C=C(Cl)CN | -48.8 ± 0.3 | 53.2 ± 2.0 | addition |

C#CO.CN

| product | reaction energy (kcal/mol) | barrier (kcal/mol) | kind |
|---|---|---|---|
| [CH-]=C(O)[NH2+]C | 16.0 ± 0.3 | 24.1 ± 0.3 | addition |
| C[NH2+]/C=[C-]/O | 17.6 ± 0.4 | 35.1 ± 0.4 | addition |
| C#COC.N | -0.8 ± 0.4 | 56.4 ± 0.4 |  |

C#CCCO.CN

| product | reaction energy (kcal/mol) | barrier (kcal/mol) | kind |
|---|---|---|---|
| C=C(CCO)NC | -38.4 ± 0.5 | 70.1 ± 0.5 | addition |